Calculated reactions, lowest barriers found (electronic energies, gas phase; products apart; closed-shell steps only; machine-learned potential)

Start: C=NN1CCC1F
1. C=NN1C=CC1.F; Ea = 207 ± 2 kJ/mol; ΔE = 112 ± 2 kJ/mol
2. C=C.C=N/N=C\F; Ea = 260 ± 9 kJ/mol; ΔE = 79 ± 2 kJ/mol
3. C=CC(F)/N=N\C; Ea = 337 ± 2 kJ/mol; ΔE = 45 ± 2 kJ/mol